Calculated relative energies of isomers, kcal/mol (gas phase, no zero-point energy; best shapes found; ±0.3 kcal/mol)

| isomer | energy |
|---|---|
| C=CC1C=CC=C1 | 0.0 |
| C=C/C=C1\C=CC1 | 22.5 |
| C=C=CC1C=CC1 | 39.5 |
| C=C[C@H]1[C@@H]2C=C[C@H]12 | 45.8 |

---

| isomer | energy |
|---|---|
| CC/C(=C/C(=O)O)OC(C)=O | 0.0 |
| CCC(=O)C(C(C)=O)C(=O)O | 0.8 |
| CCC(=O)/C=C(/O)OC(C)=O | 12.9 |